Calculated relative energies of isomers, kJ/mol (gas phase, electronic energies; best shapes found; ±3 kJ/mol)

C=N/C(=C\N(C)N)CF  0
CN(N)C1CN=C1CF  30
C=NC([C]N(C)N)CF  130

---

COC/N=C(\CS(C)=O)OC  0
COC[N-]/C(=C\[S+](C)O)OC  101
[CH2-][S+](C)O/C(=N\COC)OC  103
[CH2-][S+](O)C/C(=N\COC)OC  121

---

C[C@H](C[C@@H](N)C=S)C(=O)O  0
CC1=C(O)O[C@H](S)[C@H](N)C1  49
CC(=C=O)C[C@@H](N)[C@H](O)S  114

---

C=C1CC2(NB2N)OCN1  0
C=C(CC1=NB1N)NCO  17
C=C1CC(N)(B=N)OCN1  40
C=NC(=C)CC1(O)NB1N  42
CC1=[NH+][CH-]OC2(C1)NB2N  136
CC1=[NH+]COC2(C1)N=[B-]2N  137
CC1=[NH+]COC2(C1)N[B-]2=N  215

---

OC(F)(CCl)CBr  0
OCC(F)(Cl)CBr  33
OCC(Cl)(Br)CF  54

---

O=C(O)C(Br)CC=S  0
O[C@H]1OC(=S)C[C@@H]1Br  2
O=CC(Br)CC(=O)S  8
O=CC(Br)CC(O)=S  23

---

C#CCC/N=C(\CO)OC  0
C=C1CC1/N=C(\CO)OC  26
C=C=CC(CO)(N=C)OC  47
COC1(CO)C=C2CCN21  121

---

C[C@]12C=C(N)SC[C@H]1S2  0
CSC(N)=C=C(C)C=S  142
CC1=C=C(N)SCC1S  148
CC(=C=C=N)C(S)CS  171
C=C(C#CN)C(S)CS  172

---

CCC1=CNCCCC1C  0
C=CC[C@H](C)[C@H](C=N)CC  55
C=CC[C@H](C)[C@@H](C=N)CC  56

---

CC1CSCP(C)C1  0
C/C(=C\S)CP(C)C  64
CC(C=S)CP(C)C  75
CCCP(C)CC=S  75
CC1C=P(C)(C)SC1  88
C[C@H]1[C@@H](S)[C@@H]1P(C)C  97